Computed reactions, easiest found (gas phase, no zero-point energy; reactants and products apart; from a machine-learned potential)

From CN1C2=C(S)C21.O=C1CC1CBr

| product | reaction energy (kcal/mol) | barrier (kcal/mol) | kind |
|---|---|---|---|
| CN1C=C(S)[C@]12O[C@]21C[C@@H]1CBr | -61.3 ± 0.8 | -2.8 ± 0.8 |  |


From ClC1=NS1.NC12CP13=C2C3

| product | reaction energy (kcal/mol) | barrier (kcal/mol) | kind |
|---|---|---|---|
| N=C1CP2C[C@]12[C@]1(Cl)NS1 | -72.8 ± 0.7 | -5.7 ± 0.7 |  |


From C=C(Cl)SC#CCN

| product | reaction energy (kcal/mol) | barrier (kcal/mol) | kind |
|---|---|---|---|
| C/C(Cl)=[S+]\[C-]=C=CN | 30.8 ± 2.1 | 44.8 ± 0.6 | [1,6] hydrogen shift |
| C#CCl.NCC=C=S | 31.2 ± 0.6 | 62.5 ± 0.6 |  |
| C=CCl.NC=C=C=S | 5.5 ± 0.6 | 65.5 ± 0.6 |  |
| C#CSC#CCN.Cl | 33.8 ± 0.6 | 67.0 ± 0.6 | loss of hydrogen chloride |


From FC1=C=NNC=C1S

| product | reaction energy (kcal/mol) | barrier (kcal/mol) | kind |
|---|---|---|---|
| N#C/C(F)=C(/S)C=N | -48.8 ± 0.6 | 4.7 ± 0.6 | ring opening |
| Fc1[c-][nH+]ncc1S | -22.0 ± 0.6 | 52.1 ± 0.6 | [1,2] hydrogen shift |


From CC#CC(O)PCC

| product | reaction energy (kcal/mol) | barrier (kcal/mol) | kind |
|---|---|---|---|
| CC[PH+]1C(C)=[C-]C1O | 38.0 ± 0.6 | 42.5 ± 0.6 | ring closure (ring of 4) |
| CC#CC=O.CCP | 15.4 ± 0.6 | 53.2 ± 0.6 |  |
| CC#C/C=P/CC.O | 5.4 ± 0.6 | 54.9 ± 0.6 | loss of water |
| CCPC=C=C(C)O | -6.0 ± 0.6 | 67.2 ± 0.6 | [1,3] shift of a group |
| C#CC.CCPC=O | 15.2 ± 0.6 | 82.2 ± 0.6 |  |


From CNCC(O)[SiH3]

| product | reaction energy (kcal/mol) | barrier (kcal/mol) | kind |
|---|---|---|---|
| C=CO.CN[SiH3] | 1.4 ± 0.4 | 48.7 ± 0.4 |  |
| CNCC[SiH2]O | -43.4 ± 0.4 | 59.5 ± 0.4 |  |
| CNCC1O[SiH2]1.[H][H] | 22.8 ± 0.4 | 65.0 ± 0.4 | loss of hydrogen |
| C=C(O)[SiH3].CN | 13.8 ± 0.4 | 65.0 ± 0.4 | loss of methylamine |
| CN/C=C\[SiH3].O | 2.8 ± 0.4 | 71.5 ± 0.4 | loss of water |
| CNCC(=O)[SiH3].[H][H] | 27.1 ± 0.4 | 92.7 ± 0.5 | loss of hydrogen |
| CNC.O=C[SiH3] | 23.0 ± 0.4 | 96.7 ± 0.4 | loss of dimethylamine |
| C=NC.OC[SiH3] | 23.8 ± 0.4 | 107.0 ± 0.4 |  |


From NCC(=C=C=O)OCO

| product | reaction energy (kcal/mol) | barrier (kcal/mol) | kind |
|---|---|---|---|
| C=O.NCC(=O)C=C=O | -2.0 ± 0.6 | 18.3 ± 0.6 | loss of formaldehyde |
| NCC#CC=O.O=CO | 7.4 ± 0.6 | 53.7 ± 0.6 | loss of formic acid |
| C=O.NCC(O)=C=C=O | 17.0 ± 0.6 | 57.4 ± 0.6 | loss of formaldehyde |
| O=C=CC1(OCO)CN1 | 11.5 ± 0.6 | 58.8 ± 2.1 |  |
| C=N.O=CC#COCO | 46.6 ± 0.6 | 77.0 ± 0.6 |  |


From CP1CC=C1C=S

| product | reaction energy (kcal/mol) | barrier (kcal/mol) | kind |
|---|---|---|---|
| C=C/C(C=S)=P/C | 5.8 ± 0.5 | 25.3 ± 0.5 | ring opening |
| C=CC1=CSP1C | -13.8 ± 0.5 | 26.9 ± 0.6 | [1,5] shift of a group |